Isomers by computed energy, kcal/mol (gas phase, electronic energies; best shapes found; from a machine-learned potential, ±0.8 kcal/mol)

N#Cc1ccc(CC=N)cc1  0.0
C/N=C/c1ccc(C#N)cc1  1.6
C=NCc1ccc(C#N)cc1  8.5
N#Cc1ccc(C2CN2)cc1  14.9
N#CC1=CC/C(=C\C=N)C=C1  26.0
C=[NH+][CH-]c1ccc(C#N)cc1  30.0
C=N/C=C1/C=CC(C#N)=CC1  32.2
N#Cc1ccc(C2[CH-][NH2+]2)cc1  66.4
N#CC12C=CC(=CCN1)C=C2  79.5